Calculated reactions, lowest barriers found (gas phase, no zero-point energy; reactants and products apart; closed-shell steps only; machine-learned potential)

reaction, reaction energy, barrier (kcal/mol)
C[C@H]1CP[C@H]1C>>C.CC1C=PC1  19.4 ± 0.4  90.6 ± 2.0
O[C@H]1CCN2[C@@H](O)CCO[C@@H]12>>O=CCCO[C@@H]1NCC[C@@H]1O  9.8 ± 0.8  42.5 ± 0.8
O[C@H]1CCN2[C@@H](O)CCO[C@@H]12>>CCO[C@H]1[C@@H](O)CCN1C=O  -7.2 ± 0.8  79.5 ± 0.8
O[C@H]1CCN2[C@@H](O)CCO[C@@H]12>>O=CCCN1COCCC1O  12.8 ± 0.8  95.5 ± 0.8
C/C(O)=C(\O)F.CC#CC[SiH3]>>C/C(=C\C[SiH3])C(C)(O)C(=O)F  -58.2 ± 0.8  16.2 ± 0.8
C/C(O)=C(\O)F.CC#CC[SiH3]>>C/C=C(\C[SiH3])C(C)(O)C(=O)F  -58.0 ± 0.8  19.0 ± 0.8
C/C(O)=C(\O)F.CC#CC[SiH3]>>C=C(O)C(O)(F)/C(C)=C/C[SiH3]  -40.8 ± 0.8  31.9 ± 0.8
C/C(O)=C(\O)F.CC#CC[SiH3]>>CC#CC[SiH2]O/C(F)=C(\C)O.[H][H]  -20.2 ± 0.8  37.6 ± 0.8
CN1CC1(C)C(=O)C#N>>C=NC/C(C)=C(\O)C#N  -10.7 ± 0.6  32.1 ± 0.6
CN1CC1(C)C(=O)C#N>>C=NC/C(C)=C(/O)C#N  -8.4 ± 0.6  60.0 ± 0.6
CN1CC1(C)C(=O)C#N>>C/N=C(/C)CN=C=C=O  32.5 ± 0.7  63.6 ± 0.6